[R]CCN=[N+]=[N-] (loss of nitrogen): calculated barriers against R (electronic energies, gas phase; products apart; lowest routes found; from a machine-learned potential)

R = aminomethyl: [N-]=[N+]=NCCCN → N#N.N=CCCN

| R | barrier (kcal/mol) | reaction energy (kcal/mol) |
|---|---|---|
| bromo | 40.5 ± 2.0 | -51.2 ± 0.4 |
| nitro | 40.9 ± 2.1 | -50.0 ± 0.6 |
| methoxymethyl | 41.0 ± 2.1 | -51.6 ± 0.6 |
| 4-fluorophenyl | 41.1 ± 2.2 | -51.0 ± 0.8 |
| 4-methylphenyl | 41.1 ± 2.2 | -50.8 ± 0.8 |
| 4-methoxyphenyl | 41.1 ± 2.2 | -50.7 ± 0.9 |
| trimethylsilyl | 41.3 ± 2.1 | -53.4 ± 0.6 |
| mercapto | 41.4 ± 2.1 | -51.8 ± 0.4 |
| isopropyl | 41.4 ± 2.1 | -52.0 ± 0.6 |
| carbamoyl | 41.5 ± 2.1 | -52.6 ± 0.6 |
| tert-butyl | 41.6 ± 2.1 | -52.0 ± 0.6 |
| silyl | 41.6 ± 2.0 | -53.0 ± 0.4 |
| ethyl | 41.7 ± 2.1 | -51.4 ± 0.5 |
| propargyl | 41.8 ± 2.1 | -51.5 ± 0.6 |
| 2-oxopropyl | 41.8 ± 2.1 | -53.6 ± 0.6 |
| dimethylphosphino | 41.8 ± 2.1 | -53.0 ± 0.6 |
| aminomethyl | 41.8 ± 2.1 | -53.2 ± 0.5 |
| dihydroxyboryl | 41.8 ± 2.1 | -57.9 ± 0.6 |
| 2-hydroxyethyl | 41.9 ± 2.1 | -53.8 ± 0.6 |
| dimethylamino | 42.0 ± 2.1 | -51.0 ± 0.6 |
| methylthio | 42.0 ± 2.1 | -53.1 ± 0.5 |
| cyclopropyl | 42.0 ± 2.1 | -50.8 ± 0.6 |
| 4-nitrophenyl | 42.0 ± 2.2 | -50.6 ± 1.0 |
| isopropenyl | 42.0 ± 2.1 | -51.3 ± 0.6 |
| allyl | 42.1 ± 2.1 | -51.8 ± 0.6 |
| cyanomethyl | 42.2 ± 2.1 | -52.0 ± 0.6 |
| 4-(trifluoromethyl)phenyl | 42.2 ± 2.3 | -51.1 ± 1.1 |
| phenoxy | 42.2 ± 2.2 | -50.0 ± 0.8 |
| cyclobutyl | 42.3 ± 2.1 | -51.6 ± 0.6 |
| difluoromethyl | 42.5 ± 2.1 | -50.9 ± 0.6 |
| chloromethyl | 42.8 ± 2.1 | -51.4 ± 0.5 |